Computed activation energies (gas phase, no zero-point energy; relative to separate molecules; closed-shell steps only; from a machine-learned potential)

CP(CO)C(C)(N)[C:1](C)([NH2:2])[NH2:3] → CP(CO)C(C)(N)[C:1](C)=[NH:2].[NH3:3] (loss of ammonia): broken C1–N3, N2–H4; formed N3–H4; barrier 256 ± 3 kJ/mol

CP(CO)[C:1](C(C)(N)N)([CH3:2])[NH2:3] → CP(CO)[C:1](C(C)(N)N)=[NH:3].[CH4:2] (loss of methane): broken C1–C2, N3–H4; formed C2–H4; barrier 323 ± 9 kJ/mol

* * *

CNC[PH:1]NC.CS/[CH:2]=[C:3](/N)O → CNC[P:1](NC)[C:3](N)(O)[CH2:2]SC (addition): broken P1–H4; formed P1–C3, H4–C2; barrier 287 ± 4 kJ/mol